Computed activation energies (gas phase, electronic energies; relative to separate molecules; closed-shell steps only)

{
 "reactant": "ClC1=CPCO1.OC(O)C1NN1",
 "reactions_kcal_mol": [
  {
   "product": "O[C@@H](O[C@]1(Cl)CPCO1)C1NN1",
   "barrier": 45,
   "error": 1,
   "type": "addition"
  },
  {
   "product": "OC(O)[C@@H]1NN1[C@]1(Cl)CPCO1",
   "barrier": 49,
   "error": 1,
   "type": "addition"
  }
 ]
}
{
 "reactant": "COC[C@@H]1O[C@H]1S",
 "reactions_kcal_mol": [
  {
   "product": "COCC(O)C=S",
   "barrier": 37,
   "error": 1
  },
  {
   "product": "COCC(S)C=O",
   "barrier": 47,
   "error": 1
  },
  {
   "product": "COCC(=O)CS",
   "barrier": 50,
   "error": 2
  },
  {
   "product": "CO/C=C\\C(O)S",
   "barrier": 64,
   "error": 1
  },
  {
   "product": "COCCC(=O)S",
   "barrier": 64,
   "error": 2
  },
  {
   "product": "CO/C=C/C(O)S",
   "barrier": 64,
   "error": 1
  },
  {
   "product": "COCCOC=S",
   "barrier": 65,
   "error": 1
  }
 ]
}
{
 "reactant": "CC(=S)/N=C\\S.O=C1CNN1F",
 "reactions_kcal_mol": [
  {
   "product": "C/C(S)=N/[C@@H](S)[C@H]1NN(F)C1=O",
   "barrier": 38,
   "error": 1,
   "type": "addition"
  }
 ]
}